Easiest reactions found, calculated (gas phase, no zero-point energy; products apart; closed-shell steps only; machine-learned potential, ±0.8 kcal/mol)

From C[C@@H]1C(=S)[C@@]2(C)CO[C@]1(C)O2

| product | reaction energy (kcal/mol) | barrier (kcal/mol) | kind |
|---|---|---|---|
| CC1=C(C)C(=S)C(C)(CO)O1 | -7.2 | 51.7 |  |
| CC1=C(S)[C@@]2(C)CO[C@]1(C)O2 | 7.0 | 56.8 |  |
| C=C1O[C@](C)(CO)C(=S)[C@H]1C | 10.8 | 63.7 |  |
| C=C[C@]1(C)OC[C@](C)(C=S)O1 | 23.8 | 64.7 |  |
| C=C1OC[C@@](C)(O)C(=S)[C@H]1C | 16.5 | 68.3 |  |

From CP[C@@]1(CO)CN[C@H]1C

| product | reaction energy (kcal/mol) | barrier (kcal/mol) | kind |
|---|---|---|---|
| C=CC(CN)(CO)PC | -3.5 | 70.8 |  |
| C=O.CP[C@H]1CN[C@H]1C | 21.1 | 90.1 | loss of formaldehyde |